Calculated reactions, lowest barriers found (gas phase, no zero-point energy; reactants and products apart; closed-shell steps only; from a machine-learned potential, ±0.8 kcal/mol)

Start: O=C(/C=C/C(O)C1CC1)B(O)O
* C1=CC1.O=C(C/C=C/O)B(O)O, barrier 72 kcal/mol; ΔE = +52 kcal/mol
* OB(O)C(O)=C=CC(O)C1CC1, barrier 73 kcal/mol; ΔE = +20 kcal/mol
* O.O=C(C=C=CC1CC1)B(O)O, barrier 78 kcal/mol; ΔE = +23 kcal/mol
* O=C1B(O)O[C@@H]1C[C@@H](O)C1CC1, barrier 78 kcal/mol; ΔE = +17 kcal/mol
* O.O=C(/C=C/C=C1CC1)B(O)O, barrier 79 kcal/mol; ΔE = +17 kcal/mol
* O=C1C[C@@H]([C@H](O)C2CC2)OB1O, barrier 80 kcal/mol; ΔE = -2 kcal/mol
* C1CC1.O=C/C=C/C(=O)B(O)O, barrier 84 kcal/mol; ΔE = +17 kcal/mol

Start: C1=CCPC1.CC1(S)CC1
* CC1(SC2CCPC2)CC1, barrier 43 kcal/mol; ΔE = -21 kcal/mol

Start: CC(=O)CC(O)/C=C/C=O
* C=C(C)OC(C=O)/C=C/O, barrier 51 kcal/mol; ΔE = +25 kcal/mol
* CC(=O)C[C@@H]1O[C@@H]1/C=C\O, barrier 55 kcal/mol; ΔE = +17 kcal/mol
* CC1=C[C@@H](O)[C@H](CC=O)O1, barrier 62 kcal/mol; ΔE = +1 kcal/mol
* C=C(O)CC(O)/C=C/C=O, barrier 71 kcal/mol; ΔE = +13 kcal/mol
* CC1=C[C@@H](O)[C@H](/C=C/O)O1, barrier 79 kcal/mol; ΔE = +10 kcal/mol
* C=CC=O.CC(=O)CC=O, barrier 96 kcal/mol; ΔE = +19 kcal/mol